Calculated start, saddle point and product (gas phase, no zero-point energy; from a machine-learned potential, ±0.6 kcal/mol)

CC(C)(BCCl)C1(C)CC1 → CC(C)=C(C)CCBCCl

Reactant (Å):
C 0.650 -0.746 -1.732
C 0.384 0.059 -0.455
C 0.566 1.541 -0.793
B 1.305 -0.486 0.704
C 2.075 0.426 1.719
Cl 3.531 0.345 0.625
C -1.037 -0.177 0.110
C -1.442 0.732 1.253
C -1.596 -1.574 0.181
C -2.162 -0.584 -0.805
H 1.694 -0.624 -2.025
H 0.035 -0.391 -2.561
H 0.474 -1.811 -1.599
H 1.532 1.703 -1.270
H -0.212 1.867 -1.488
H 0.519 2.187 0.083
H 1.443 -1.663 0.832
H 2.376 0.009 2.673
H 1.809 1.474 1.806
H -0.738 0.676 2.085
H -1.507 1.772 0.936
H -2.420 0.439 1.632
H -1.009 -2.389 -0.212
H -2.192 -1.828 1.047
H -3.137 -0.167 -0.600
H -1.952 -0.753 -1.848

Transition state (Å), 13.1 kcal/mol above it:
C 0.499 -0.349 -2.167
C 0.368 0.263 -0.783
C 0.927 1.676 -0.756
B 0.764 -0.754 0.428
C 1.406 -0.231 1.788
Cl 3.128 0.232 1.499
C -0.922 0.065 -0.110
C -1.455 1.138 0.797
C -0.980 -1.495 0.824
C -1.864 -1.045 -0.332
H 1.547 -0.339 -2.466
H -0.072 0.214 -2.910
H 0.172 -1.386 -2.195
H 1.945 1.657 -1.141
H 0.342 2.352 -1.386
H 0.982 2.100 0.244
H 1.236 -1.756 -0.022
H 1.442 -1.008 2.549
H 0.943 0.647 2.235
H -0.696 1.594 1.422
H -1.863 1.917 0.150
H -2.259 0.763 1.427
H -0.609 -2.502 0.734
H -1.360 -1.256 1.808
H -2.902 -0.835 -0.110
H -1.730 -1.623 -1.235

Product (Å), at -9.8 kcal/mol:
C 0.491 -0.190 -2.258
C 0.062 0.707 -1.130
C 0.802 2.016 -1.140
B 0.593 -1.487 0.833
C 1.360 -0.719 1.961
Cl 2.901 0.031 1.433
C -0.881 0.396 -0.218
C -1.304 1.339 0.881
C -0.942 -1.793 0.971
C -1.584 -0.943 -0.155
H 1.574 -0.332 -2.225
H 0.263 0.289 -3.214
H 0.029 -1.171 -2.249
H 1.849 1.853 -0.876
H 0.787 2.438 -2.147
H 0.391 2.757 -0.461
H 1.199 -1.901 -0.104
H 1.611 -1.437 2.748
H 0.770 0.067 2.429
H -0.527 2.040 1.172
H -2.180 1.914 0.573
H -1.593 0.778 1.770
H -1.178 -2.848 0.821
H -1.348 -1.501 1.943
H -2.648 -0.790 0.042
H -1.506 -1.475 -1.099

Bond lengths, start to saddle to product (Å; atoms in order): C2–B4 1.58, 1.63, 2.99; C7–C9 1.51, 1.82, 2.49; B4–C9 3.14, 1.94, 1.57


C=C1COC2CC=C1O2 → C=C1CO[C@@H]2C[C@H]1[C]O2 ([1,2] shift of a group)

Reactant (Å):
C -2.244 0.850 -1.152
C -1.094 0.308 -0.763
C -0.864 -1.190 -0.469
O 0.156 -1.408 0.519
C 1.395 -0.735 0.243
C 1.628 0.354 1.304
C 0.525 1.288 0.837
C 0.198 0.902 -0.412
O 1.198 0.031 -0.914
H -3.134 0.246 -1.251
H -2.315 1.903 -1.382
H -0.605 -1.703 -1.396
H -1.764 -1.633 -0.052
H 2.189 -1.461 0.084
H 1.434 0.001 2.314
H 2.643 0.749 1.242
H -0.128 1.845 1.487

Transition state (Å), 35.6 kcal/mol above it:
C -2.119 0.903 -0.360
C -0.898 0.330 -0.484
C -0.755 -1.175 -0.597
O 0.352 -1.697 0.135
C 1.446 -0.808 0.130
C 1.226 0.267 1.183
C 0.349 1.180 0.372
C 0.559 0.972 -1.010
O 1.441 -0.104 -1.112
H -3.009 0.288 -0.362
H -2.241 1.973 -0.283
H -0.637 -1.430 -1.651
H -1.643 -1.665 -0.206
H 2.354 -1.394 0.214
H 0.766 -0.139 2.078
H 2.152 0.785 1.439
H -0.127 2.066 0.757

Product (Å), at 9.0 kcal/mol:
C -2.239 0.771 0.109
C -1.016 0.296 -0.115
C -0.776 -1.110 -0.603
O 0.407 -1.715 -0.054
C 1.461 -0.838 0.104
C 1.145 0.316 1.019
C 0.248 1.105 0.059
C 0.998 0.990 -1.276
O 1.683 -0.115 -1.193
H -3.111 0.139 0.012
H -2.395 1.804 0.386
H -0.668 -1.096 -1.691
H -1.599 -1.767 -0.339
H 2.355 -1.418 0.300
H 0.642 -0.018 1.922
H 2.048 0.869 1.271
H 0.033 2.132 0.332

Bond lengths, start to saddle to product (Å; atoms in order): C2–C8 1.46, 1.68, 2.43; C2–C7 2.48, 1.73, 1.51